Computed activation energies (electronic energies, gas phase; relative to separate molecules; machine-learned potential, ±0.6 kcal/mol)

reactant: C=C(F)O/C=N/C1(C)CO1
product: C=C(F)OC/N=C(/C)C=O
barrier: 48.2 kcal/mol

reactant: C=C(F)O/C=N/C1(C)CO1
product: C=C(F)OC1COC(C)=N1
barrier: 55.4 kcal/mol

reactant: C=C(F)O/C=N/C1(C)CO1
product: C=C(CO)/N=C/OC(=C)F
barrier: 55.6 kcal/mol


reactant: CC1=NC(Cl)CNO1
product: C=N.CC(=O)/N=C/Cl
barrier: 32.9 kcal/mol

reactant: CC1=NC(Cl)CNO1
product: C=N.CC(=O)/N=C\Cl
barrier: 33.9 kcal/mol

reactant: CC1=NC(Cl)CNO1
product: CC(=O)NC(Cl)C=N
barrier: 50.1 kcal/mol

reactant: CC1=NC(Cl)CNO1
product: CC(=O)/N=C\CNCl
barrier: 50.4 kcal/mol

reactant: CC1=NC(Cl)CNO1
product: CC1=NC=CNO1.Cl
barrier: 53.2 kcal/mol

reactant: CC1=NC(Cl)CNO1
product: C=C1NC(Cl)CNO1
barrier: 69.7 kcal/mol


reactant: CC1(C)[C@@H]2CO[C@H]1[C@H]2Cl
product: CC1(C)[C@H]2[C@H](Cl)OC[C@H]21
barrier: 42.1 kcal/mol

reactant: CC1(C)[C@@H]2CO[C@H]1[C@H]2Cl
product: CC1(C)[C]OCC1CCl
barrier: 66.5 kcal/mol


reactant: CC(N)/C(C=O)=C/N
product: CC(N)/C(C=N)=C/O
barrier: 10.1 kcal/mol

reactant: CC(N)/C(C=O)=C/N
product: CC=N.NC=C=CO
barrier: 65.9 kcal/mol

reactant: CC(N)/C(C=O)=C/N
product: C=C/C(C=O)=C/N.N
barrier: 71.8 kcal/mol


reactant: C=CC(CF)N/C=C/C(F)(F)F
product: N=CC(C/C=C/CF)C(F)(F)F
barrier: 41.8 kcal/mol

reactant: C=CC(CF)N/C=C/C(F)(F)F
product: N=CC(C/C=C\CF)C(F)(F)F
barrier: 42.2 kcal/mol

reactant: C=CC(CF)N/C=C/C(F)(F)F
product: C=C=CCF.N=CCC(F)(F)F
barrier: 70.2 kcal/mol

reactant: C=CC(CF)N/C=C/C(F)(F)F
product: C[C@@H]1[C@@H](CF)N1/C=C/C(F)(F)F
barrier: 74.7 kcal/mol


reactant: [CH2-]/[NH+]=[Si]1\SC1(C#N)OC
product: C=[N+]=[Si-]SC(=C=N)OC
barrier: 31.5 kcal/mol

reactant: [CH2-]/[NH+]=[Si]1\SC1(C#N)OC
product: C=N.CO[Si]1=C(C#N)S1
barrier: 36.5 kcal/mol

reactant: [CH2-]/[NH+]=[Si]1\SC1(C#N)OC
product: C=O.[CH2-]/[NH+]=[Si]1\SC1=C=N
barrier: 56.6 kcal/mol


reactant: CCC/C(C)=C\SNO
product: CCCC(C)/C=[S+]\N[O-]
barrier: 35.5 kcal/mol

reactant: CCC/C(C)=C\SNO
product: CCC/C(C)=C\S.N=O
barrier: 58.9 kcal/mol

reactant: CCC/C(C)=C\SNO
product: CCCC1(C)CSNO1
barrier: 59.0 kcal/mol

reactant: CCC/C(C)=C\SNO
product: C=C.C=C(C)CSNO
barrier: 60.8 kcal/mol

reactant: CCC/C(C)=C\SNO
product: C=C(C=S)CCC.NO
barrier: 66.1 kcal/mol


reactant: C1=C(c2cccs2)C1.[CH2-][S+](C)C
product: C[S+](C)CC1C[C-]1c1cccs1
barrier: 14.2 kcal/mol